Computed reactions, easiest found (gas phase, no zero-point energy; relative to separate molecules; from a machine-learned potential)

Start: C=C/C=C/SC.c1c[nH]cn1
1. CS[C@H]1C=CC[C@H]2N=CN[C@H]21; activation energy 31 ± 1 kcal/mol   ΔE -20 ± 1 kcal/mol  ([4+2] cycloaddition)

Start: C=C/C=C\Cl.c1c[nH]cn1
1. Cl[C@H]1C=CC[C@@H]2NC=N[C@H]12; activation energy 35 ± 1 kcal/mol   ΔE -23 ± 1 kcal/mol  ([4+2] cycloaddition)
2. Cl[C@H]1C=CC[C@H]2N=CN[C@@H]12; activation energy 36 ± 1 kcal/mol   ΔE -21 ± 1 kcal/mol  ([4+2] cycloaddition)
3. Cl[C@H]1C=CC[C@H]2NC=CN12; activation energy 40 ± 2 kcal/mol   ΔE -5 ± 1 kcal/mol  ([4+2] cycloaddition)
4. C/C=C\C(Cl)c1cnc[nH]1; activation energy 41 ± 2 kcal/mol   ΔE -23 ± 1 kcal/mol  (addition)
5. ClC/C=C\Cc1cnc[nH]1; activation energy 42 ± 2 kcal/mol   ΔE -24 ± 1 kcal/mol  (addition)
6. C=C/C=C(\Cl)C1N=CCN1; activation energy 52 ± 1 kcal/mol   ΔE 2 ± 1 kcal/mol  (addition)
7. Cl/C=C\CCC1C=NC=N1; activation energy 53 ± 1 kcal/mol   ΔE -6 ± 1 kcal/mol  (addition)
8. C=CC[C@H](Cl)[C@@H]1C=NC=N1; activation energy 55 ± 1 kcal/mol   ΔE -5 ± 1 kcal/mol  (addition)